Computed reactions and their energies (gas phase, no zero-point energy; relative to separate molecules; machine-learned potential, ±0.8 kcal/mol)

CC(=[C:1]=O)[N:2]=O.C[C@H:3]1[C@@H](F)[SiH2:4]1 → CC1=[N+:2]([O-])[SiH2:4][C@H](F)[C@H:3](C)[C:1]1=O (two become one): broken C3–Si4; formed C1–C3, N2–Si4; ΔE = -82 kcal/mol